Isomers by computed energy, kcal/mol (gas phase, electronic energies; best shapes found; from a machine-learned potential)

| isomer | energy |
|---|---|
| CCc1cc[n+]([O-])o1 | 0.0 |
| CCc1co[n+]([O-])c1 | 3.0 ± 0.6 |
| CCC1=CC1[N+](=O)[O-] | 35.9 ± 0.6 |
| CCC1=CC1ON=O | 40.5 ± 0.6 |
| CCC1(ON=O)C=C1 | 43.0 ± 0.6 |

| isomer | energy |
|---|---|
| OC1CCO[SiH2]CC1 | 0.0 |
| O=CCC(O)CC[SiH3] | 34.6 ± 0.6 |
| O/C=C\C(O)CC[SiH3] | 43.0 ± 0.6 |
| O[C@@H]1C[C@H](CC[SiH3])O1 | 47.2 ± 0.6 |

| isomer | energy |
|---|---|
| C=C(Br)[C@@H]1CC[C@H](C)C1 | 0.0 |
| C=C(Br)C(=C)CC(C)C | 15.6 ± 0.6 |
| CC(C)CC1=C(Br)CC1 | 18.0 ± 0.6 |

| isomer | energy |
|---|---|
| N=NC/C(Cl)=C\S | 0.0 |
| N=NCC(Cl)C=S | 0.7 ± 0.5 |
| C=NNS/C=C/Cl | 8.1 ± 0.5 |
| N#[N+]CC(Cl)C[S-] | 19.0 ± 2.1 |

| isomer | energy |
|---|---|
| CC(=[OH+])OC(C)(C)C | 0.0 |
| CC(=[OH+])CC(C)(C)O | 2.2 ± 0.3 |
| CC(C)(C)/[O+]=C/CO | 30.6 ± 0.3 |
| C=C(O)[OH+]C(C)(C)C | 36.4 ± 0.3 |
| CC(O)[O+]1CC1(C)C | 36.6 ± 0.3 |
| CC(=[OH+])[O+](C)[C-](C)C | 111.5 ± 2.1 |

| isomer | energy |
|---|---|
| CN(C)CSCS(C)(=O)=O | 0.0 |
| CN(C)CSC=S(C)(=O)O | 45.5 ± 0.7 |
| C=S(=O)(O)CSCN(C)C | 49.1 ± 0.7 |
| CN(C)C1SCS1(C)(=O)O | 54.2 ± 0.7 |

| isomer | energy |
|---|---|
| COC(=O)CSCc1ccc(Cl)cc1 | 0.0 |
| CO[C@@]1(O)CSC=C2C=CC(Cl)=C[C@@H]21 | 32.9 ± 1.0 |
| CO[C@@]12CSCC3=C[C@@H]1C(Cl)=C[C@H]3O2 | 66.4 ± 1.0 |

| isomer | energy |
|---|---|
| CC(=O)CCSCS | 0.0 |
| C/C(O)=C\CSCS | 10.0 ± 0.6 |
| C=C(O)CCSCS | 12.3 ± 0.6 |

| isomer | energy |
|---|---|
| C/C=N/C(Cl)=N/C1=NC1 | 0.0 |
| CC(Cl)N=C=NC1=NC1 | 0.8 ± 0.6 |
| C=N/C(Cl)=N/C1=NC1C | 3.8 ± 0.6 |
| CC1/C(=N/C2=NC2)N1Cl | 50.9 ± 0.6 |
| CC1N=C1/N=C1/CN1Cl | 51.7 ± 0.6 |

| isomer | energy |
|---|---|
| C=CBC#N | 0.0 |
| N#CB1CC1 | 14.5 ± 0.3 |
| C/C=B/C#N | 21.5 ± 0.4 |